Calculated reaction energies (gas phase, electronic energies; relative to separate molecules; products apart, ions in contact; closed-shell steps only; machine-learned potential)

**C#CN(N)CF.CSC(=O)NN**

| product | reaction energy (kcal/mol) |
|---|---|
| C=C=[N+](N)CF.CS/C([O-])=N/N | 27.7 ± 0.9 |
| C#CN(CF)NC(O)(NN)SC | 6.8 ± 0.8 |

* * *

**CNOC(C)(N)CCO**

| product | reaction energy (kcal/mol) |
|---|---|
| C=CC(C)(N)ONC.O | 14.6 ± 0.6 |
| C=O.CNOC(C)(C)N | 19.2 ± 0.6 |
| C=C(CCO)ONC.N | 22.9 ± 0.6 |
| C=N.CC(N)(O)CCO | -15.4 ± 0.6 |

* * *

**CSCC1=C=CNCC1=O**

| product | reaction energy (kcal/mol) |
|---|---|
| C=[S+]CC1=C([O-])CNC=C1 | -11.5 ± 2.1 |
| C#C/C(=C\SC)C(=O)CN | -16.1 ± 0.7 |

* * *

**ONCC(F)NO**

| product | reaction energy (kcal/mol) |
|---|---|
| [O-][NH2+]CC(F)NO | 20.0 ± 0.5 |
| F.O/N=C/CNO | 5.0 ± 0.5 |
| N=CC(F)NO.O | -19.3 ± 0.5 |
| N=C(F)CNO.O | -29.9 ± 0.5 |
| NO.ON/C=C/F | 29.1 ± 0.5 |
| C=[NH+]O.N=CF.[OH-] | 71.4 ± 2.1 |
| OCNC(F)NO | -37.5 ± 0.5 |

* * *

**CCCCC(CCC)C(C)=O**

| product | reaction energy (kcal/mol) |
|---|---|
| C=CCC.CCC/C=C(\C)O | 35.0 ± 0.5 |
| C=C(O)C(CCC)CCCC | 11.9 ± 0.4 |
| C.CCCCC1CCCC1=O | 3.9 ± 0.4 |
| C=C.CCCCC(C)C(C)=O | 25.1 ± 0.4 |

* * *

**S=C=C=CC1CCNCC1**

| product | reaction energy (kcal/mol) |
|---|---|
| S=CC1=CC2CCN1CC2 | -20.1 ± 0.7 |
| C=NCCC(C)C=C=C=S | 16.3 ± 0.7 |

* * *

**NC(=O)n1cnc(=O)s1.O=C(O)Br**

| product | reaction energy (kcal/mol) |
|---|---|
| NC(O)(OC(=O)Br)n1cnc(=O)s1 | 11.1 ± 0.9 |
| NC(=O)N1C=NC(O)(OC(=O)Br)S1 | 7.7 ± 0.9 |

* * *

**C/C=C(/C#CC=C=O)CC**

| product | reaction energy (kcal/mol) |
|---|---|
| CCC1=C=C=CC(=O)C1C | 21.3 ± 0.4 |
| CCC1(C#CC=C=O)CC1 | 9.1 ± 0.4 |
| C/C=C1/C=C=CC(=O)CC1 | -9.1 ± 0.4 |